Loss of acetic acid: 7 computed examples (gas phase, electronic energies; products apart; closed-shell steps only; from a machine-learned potential)

barrier, reaction energy in kJ/mol
- CC#COC(C)(O)O → CC(=O)O.CC=C=O: 63 ± 1, -125 ± 1
- CC(O)(O)N=C=CF → CC(=O)O.N#CCF: 77 ± 2, -136 ± 2
- CC#COC(C)(O)O → CC#CO.CC(=O)O: 122 ± 1, -3 ± 1
- CC(O)(O)N=C=CF → CC(=O)O.N=C=CF: 155 ± 2, -9 ± 2
- C=NOC(C)(O)P → C=NP.CC(=O)O: 196 ± 9, -148 ± 2
- CC(=O)C(C)(Br)N(C)O → C/N=C(/C)Br.CC(=O)O: 223 ± 3, -156 ± 3
- CON(C)C(C)(O)O → CC(=O)O.CNOC: 272 ± 2, 3 ± 2